[R]C=NOC(=O)CB(O)O: computed barriers against R (gas phase, electronic energies; products apart; lowest routes found; ±0.9 kcal/mol)

R = isopropyl: CC(C)/C=N/OC(=O)CB(O)O → CC(C)C#N.O=C(O)CB(O)O

barrier, reaction energy (kcal/mol)
R = isopropyl, 34.7, -35.3
R = trimethylsilyl, 23.1, -43.8
R = carboxy, 35.1, -31.0
R = phenyl, 37.9, -32.8
R = H, 38.3, -32.8